Computed reactions, easiest found (gas phase, no zero-point energy; reactants and products apart; closed-shell steps only; ±0.6 kcal/mol)

From CCC(S)CC.N=CCPCO

| product | reaction energy (kcal/mol) | barrier (kcal/mol) | kind |
|---|---|---|---|
| CCC(CC)SC=N.CPCO | -3.5 | 90.3 |  |

From CC(F)=C=C(O)F

| product | reaction energy (kcal/mol) | barrier (kcal/mol) | kind |
|---|---|---|---|
| CC#CC(=O)F.F | -11.4 | 24.8 | loss of hydrogen fluoride |
| CC(F)=C=C=O.F | -1.9 | 43.9 | loss of hydrogen fluoride |
| CC#CC(O)(F)F | -13.4 | 46.5 | [1,3] shift of a group |
| CC(F)(F)C#CO | 3.0 | 57.9 | [1,3] shift of a group |

From NOC1(OCO)CSCO1

| product | reaction energy (kcal/mol) | barrier (kcal/mol) | kind |
|---|---|---|---|
| C=O.NOC1(O)CSCO1 | 13.9 | 53.3 | loss of formaldehyde |

From C=C(C)C(CN)NS

| product | reaction energy (kcal/mol) | barrier (kcal/mol) | kind |
|---|---|---|---|
| C[C-]1C[NH2+]CC1NS | 58.6 | 63.3 | ring closure (ring of 5) |
| C[C@@H]1CSN[C@H]1CN | -17.4 | 68.9 |  |
| C=C(C)C(=C)NS.N | 8.5 | 72.4 | loss of ammonia |
| CC1(C)NCC1NS | 5.8 | 73.5 |  |

From CCN/C(C)=N\C(F)S

| product | reaction energy (kcal/mol) | barrier (kcal/mol) | kind |
|---|---|---|---|
| CCN/C(C)=N\C=S.F | 3.1 | 28.1 | loss of hydrogen fluoride |

From C/C=C(\N)C(C)(N)CC

| product | reaction energy (kcal/mol) | barrier (kcal/mol) | kind |
|---|---|---|---|
| C=C.CC/C(N)=C(\C)N | 27.2 | 59.0 | loss of ethylene |
| C=C.CC/C(N)=C(/C)N | 27.6 | 59.1 | loss of ethylene |
| CCC(=N)C(C)(N)CC | -2.2 | 67.8 | [1,3] hydrogen shift |
| C=C(CC)/C(N)=C/C.N | 14.0 | 71.6 | loss of ammonia |
| CC[C@@]1(N)C[C@@]1(N)CC | 11.4 | 78.4 |  |
| C/C=C\N.CCC(C)=N | 17.8 | 98.9 |  |
| C/C=C(\N)C(C)=N.CC | 10.2 | 102.5 | loss of ethane |